Addition: 25 computed examples (gas phase, electronic energies; relative to separate molecules; closed-shell steps only; machine-learned potential)

(barrier, reaction energy; eV)
- N/C=C/C#CS.O=C(F)/C=C/F → N/C=C/C#CSC(F)/C=C(/O)F: 2.10 ± 0.04, 0.00 ± 0.04
- C=COCBr.O=C=CP1OS1 → CC(OC#CP1OS1)OCBr: 1.60 ± 0.03, 0.42 ± 0.03
- O=C1CC=CO1.[C]1C=NCN1 → O=C1OC=C[C@@H]1[C@H]1C=NCN1: 0.53 ± 0.03, -2.07 ± 0.03
- FC1=C(Cl)CO1.N#CCC(=N)Cl → N=C(Cl)C=C=N[C@@]1(Cl)CO[C@@H]1F: 2.16 ± 0.04, -0.47 ± 0.04
- C1CNSC1.CN(O)C=O → CN(O)[C@@H](O)[C@@H]1CCSN1: 3.35 ± 0.03, -0.16 ± 0.03
- C=C(F)C1CC1.CC(=N)C(C)=N → C=C(NCC(F)C1CC1)C(C)=N: 2.09 ± 0.04, -0.51 ± 0.04
- N/C=C/C#CS.O=C(F)/C=C/F → NC=C=C=C(S)C(CF)C(=O)F: 1.80 ± 0.04, -0.55 ± 0.04
- C=C(O)COC.C=C(S)[SiH2]C → COCC(C)(O)CC(=S)[SiH2]C: 1.38 ± 0.03, -1.00 ± 0.03
- CCC(=O)CC.N#CC1(F)CN1 → CCC(=O)CCC(=N)C1(F)CN1: 3.91 ± 0.09, -0.64 ± 0.04
- FC1=C(Cl)CO1.N#CCC(=N)Cl → N=C(Cl)CC(=N)C1(F)OC=C1Cl: 1.93 ± 0.04, -0.55 ± 0.04
- C=CC(S)C=S.N=NC1CC1=O → O=C1C/C1=N/NCCC(S)C=S: 1.77 ± 0.04, -0.86 ± 0.04
- BrOC1=NCC1.N#COC(=N)S → N#COC(N)(S)N1CC=C1OBr: 2.02 ± 0.04, -0.22 ± 0.04
- C/C(=C/Br)NO.C=C=NC(N)S → C=CN([C@H](Br)/C(C)=N\O)[C@@H](N)S: 2.20 ± 0.04, -1.44 ± 0.04
- C1=NS1.C=N/N=C(/C)S → C=NN(C(C)=S)C1NS1: 1.36 ± 0.03, -1.08 ± 0.03
- C=C(C)P(C)Br.N=C=NCN → CC(CC(=N)/N=C/N)P(C)Br: 1.56 ± 0.03, -1.48 ± 0.03
- CCC(=O)CC.N#CC1(F)CN1 → C/C=C(/CC)OC(=N)C1(F)CN1: 1.49 ± 0.04, -0.16 ± 0.04
- BOC(=C)C.C=C1NS1 → BOC(C)CCC1=NS1: 1.31 ± 0.03, -1.44 ± 0.03
- CC1CC12C=C2.SCC1SS1 → C[C@@H]1C[C@]12C[C@@H]2SCC1SS1: 1.38 ± 0.09, -2.30 ± 0.03
- C=C(BO)CC.CB(O)P → CCC(C)(BO)PB(C)O: 1.93 ± 0.03, -0.96 ± 0.03
- NC#CS.O=C(F)SCP → OC(F)(NC#CS)SCP: 2.00 ± 0.03, 0.10 ± 0.03
- C=CNNC.OC#CSCO → CNNC(C)C(=C=O)SCO: 0.24 ± 0.03, -2.41 ± 0.03
- CC(Cl)N=O.NN1C=CCC1 → C/C(Cl)=N\OC1CCCN1N: 0.83 ± 0.04, -1.53 ± 0.03
- C1=CN=CCN=1.O=N/C(S)=C/F → [O-]/N=C(/S)C(F)C1=NCC=[N+]=C1: 0.33 ± 0.04, -1.92 ± 0.09
- C=C1SOC1C.NC(F)(F)n1nccn1 → C[C@@H]1OS[C@@H]1CNC(F)(F)n1nccn1: 2.70 ± 0.05, -0.69 ± 0.05
- C1=NCN=CC1.N=C1OC(=O)C1=O → N=C1OC(=O)[C@@]1(O)[C@H]1CC=NC=N1: 1.25 ± 0.04, -1.22 ± 0.04